Calculated reactions, lowest barriers found (gas phase, electronic energies; products apart; closed-shell steps only)

# C=C[C@H](C)[C@H](CC)OC

| product | barrier (kcal/mol) | reaction energy (kcal/mol) | kind |
|---|---|---|---|
| C/C=C/C.C/C=C/OC | 59.6 ± 0.4 | 19.0 ± 0.4 |  |
| C=C/C(C)=C\CC.CO | 70.2 ± 0.4 | 12.3 ± 0.4 | loss of methanol |
| CO[C@H]1CC[C@H](C)[C@@H]1C | 93.9 ± 0.4 | -16.6 ± 0.4 |  |
| CC[C@@H]1OCCC[C@@H]1C | 104.7 ± 0.7 | -24.0 ± 0.4 |  |
| CO[C@H]1CCCC[C@@H]1C | 107.6 ± 0.4 | -22.1 ± 0.4 |  |


# C=C(C)C(=N)C(C)(C)O

| product | barrier (kcal/mol) | reaction energy (kcal/mol) | kind |
|---|---|---|---|
| CC1(C)OC(C)(C)C1=N | 65.3 ± 0.6 | 3.5 ± 0.6 |  |
| C=C(C)C=N.CC(C)=O | 91.7 ± 0.6 | 10.6 ± 0.6 | loss of acetone |


# CS/C(=C\c1ccco1)C1CC1

| product | barrier (kcal/mol) | reaction energy (kcal/mol) | kind |
|---|---|---|---|
| CC1C=CO/C1=C/C(=S)C1CC1 | 60.6 ± 0.8 | 5.7 ± 0.8 | [1,5] shift of a group |


# OC1C/C1=C(/Br)NS

| product | barrier (kcal/mol) | reaction energy (kcal/mol) | kind |
|---|---|---|---|
| CC(=C/O)/C(Br)=N/S | 36.1 ± 2.1 | -41.5 ± 0.6 |  |